Partners for Cl[SiH2]Cc1ccccc1: lowest computed barriers found (gas phase, electronic energies; reactants and products apart; machine-learned potential, ±0.8 kcal/mol)

| partner | products | barrier (kcal/mol) | reaction energy (kcal/mol) |
|---|---|---|---|
| hydroxylamine | NO[SiH](Cl)Cc1ccccc1.[H][H] | 23.1 | -19.9 |
| formonitrile oxide | Cl/C=N\O[SiH2]Cc1ccccc1 | 27.9 | -22.1 |
| hydrogen bromide | Cl[SiH](Br)Cc1ccccc1.[H][H] | 29.9 | -20.0 |
| N,N-dimethylvinylamine | CN(C)[C@@H]1C[C@@H]2C=C[C@H]1C(C[SiH2]Cl)=C2 | 37.4 | 7.0 |
| methylborane | CB[C@H]1C=C[C@H](C[SiH2]Cl)C=C1 | 37.5 | 4.5 |
| vinyl alcohol | OCC[SiH](Cl)Cc1ccccc1 | 42.9 | -29.5 |